Computed reactions, easiest found (gas phase, electronic energies; reactants and products apart; closed-shell steps only)

**CO[C@@H]1C[C@H]1P**
  COCCC=P   activation energy 241 ± 2 kJ/mol   ΔE -28 ± 2 kJ/mol
  COC(C)C=P   activation energy 303 ± 9 kJ/mol   ΔE -38 ± 2 kJ/mol


**CC(C)(C)N1CSC1**
  CC(C)(C)[N+]1=CS[CH-]1.[H][H]   activation energy 290 ± 2 kJ/mol   ΔE +203 ± 3 kJ/mol  (loss of hydrogen)
  C1NCS1.C=C(C)C   activation energy 301 ± 2 kJ/mol   ΔE +94 ± 2 kJ/mol


**C=C(C)CS.CNC**
  CN(C)C(C)(C)CS   activation energy 203 ± 2 kJ/mol   ΔE -78 ± 2 kJ/mol  (addition)
  CCC(C)(CS)NC   activation energy 330 ± 2 kJ/mol   ΔE -106 ± 2 kJ/mol


**NCS.O=CO**
  O.O=CNCS   activation energy 171 ± 2 kJ/mol   ΔE -21 ± 2 kJ/mol